Isomers, calculated energies in kJ/mol (gas phase, electronic energies; best shapes found; from a machine-learned potential, ±2 kJ/mol)

isomer,energy
CCC(C)(N)C(=O)O,0
C[C@@H]1CCO[C@@]1(N)O,53
C[C@@]1(N)CCO[C@@H]1O,80
CC(N)(C=O)CCO,103
C=CC(C)(N)C(O)O,109